Computed barriers and reaction energies (electronic energies, gas phase; reactants and products apart; closed-shell steps only; ±0.6 kcal/mol)

NCC[NH:1][CH:2]=O.NS[N:3]=[S:4]>>NCC[NH:1][S:4][N:3](SN)[CH:2]=O
broken N1–C2; formed N1–S4, C2–N3
ΔE = -13.9 kcal/mol   barrier 37.6 kcal/mol

NCC[NH:1]C=[O:2].NS[N:3]=[S:4]>>NCC/[N:1]=C\[O:2][S:4][NH:3]SN
broken N1–H5; formed O2–S4, H5–N3
ΔE = 4.9 kcal/mol   barrier 42.1 kcal/mol

NS[N:4]=[S:5].N[CH2:1]CN[CH:2]=[O:3]>>NS[N:4]1[C@@H:2]([OH:3])NC[C@@H:1](N)[S:5]1
broken C1–H6; formed C1–S5, C2–N4, O3–H6
ΔE = -18.2 kcal/mol   barrier 59.5 kcal/mol

CC(C)(F)[CH:1]([OH:2])[Cl:3]>>CC(C)(F)[CH:1]=[O:2].[ClH:3]
broken C1–Cl3, O2–H4; formed Cl3–H4
ΔE = 12.4 kcal/mol   barrier 37.1 kcal/mol

C[C:1](C)([F:2])[CH:3](O)Cl>>C[C:1](C)=[C:3](O)Cl.[FH:2]
broken C1–F2, C3–H4; formed F2–H4
ΔE = 16.5 kcal/mol   barrier 65.8 kcal/mol

C[C:1](C)([F:2])[CH:3](Cl)[OH:4]>>C[C:1](C)([CH:3](Cl)[F:2])[OH:4]
broken C1–F2, C3–O4; formed C1–O4, F2–C3
ΔE = 2.5 kcal/mol   barrier 79.5 kcal/mol

CC(C)(F)[CH:1](Cl)[OH:2]>>CC(C)(F)[C:1](Cl)=[O:2].[H:3][H:4]
broken C1–H3, O2–H4; formed H3–H4
ΔE = 21.7 kcal/mol   barrier 90.5 kcal/mol

CN/C(=[CH:1]\C)[CH:2](C)[CH2:3][CH3:4]>>CN/C([CH2:1]C)=[CH:2]\C.[CH2:3]=[CH2:4]
broken C2–C3, C4–H5; formed C1–H5
ΔE = 26.5 kcal/mol   barrier 61.3 kcal/mol

CCC(C)/C(=[CH:1]/C)[NH:2]C>>CCC(C)/C([CH2:1]C)=[N:2]\C
broken N2–H3; formed C1–H3
ΔE = -3.4 kcal/mol   barrier 61.8 kcal/mol

C[NH:3]SC(N)F.N/[CH:1]=[C:2](\Cl)CS>>C[N:3](S[C@@H](N)F)[C@@H:1](N)[C@H:2](Cl)CS
broken N3–H4; formed C1–N3, C2–H4
ΔE = -16.1 kcal/mol   barrier 42.7 kcal/mol

CNSC(F)[NH2:3].N/[CH:1]=[C:2](\Cl)CS>>CNS[C@H](F)[NH:3][C@@H:1](N)[C@H:2](Cl)CS
broken N3–H4; formed C1–N3, C2–H4
ΔE = -14.8 kcal/mol   barrier 51.9 kcal/mol

N[SiH2]C=[C:1]=C1CCOC[NH:2]1>>N[SiH2]/C=[CH:1]/C1=[N:2]COCC1
broken N2–H3; formed C1–H3
ΔE = -20.9 kcal/mol   barrier 49.8 kcal/mol

N[SiH2]C=C=C1CC[O:1][CH2:2][NH:3]1>>N[SiH2]C=C=C(CC[OH:1])[N:3]=[CH2:2]
broken O1–C2, N3–H4; formed O1–H4
ΔE = 7.8 kcal/mol   barrier 66.2 kcal/mol

N[SiH2]C=C=C1[CH2:1]COC[NH:2]1>>N[SiH2]/C=[C-]\C1=[CH:1]COC[NH2+:2]1
broken C1–H3; formed N2–H3
ΔE = 51.1 kcal/mol   barrier 76.6 kcal/mol

C1C[C:4](=[C:3]=[CH:2][SiH2][NH2:1])[NH:5]CO1>>C1C[C:4]23[NH:1][SiH2][CH2:2][C-:3]2[NH+:5]3CO1
broken N1–H6; formed N1–C4, C2–H6, C3–N5
ΔE = 35.2 kcal/mol   barrier 81.2 kcal/mol

NNC(C(=O)N=[C:2]=O)=[CH2:1]>>N/[NH+]=C1/C(=O)N=[C:2]([O-])[CH2:1]1
formed C1–C2
ΔE = 9.8 kcal/mol   barrier 21.3 kcal/mol

N[NH:2]C(=[CH2:1])[C:3](N=C=O)=[O:4]>>N/[N:2]=C1\[CH2:1][C:3]1(N=C=O)[OH:4]
broken N2–H5; formed C1–C3, O4–H5
ΔE = 37.2 kcal/mol   barrier 53.8 kcal/mol

N[NH:2]C(C(=O)N=C=O)=[CH2:1]>>N/[N:2]=C(\C(=O)N=C=O)[CH3:1]
broken N2–H3; formed C1–H3
ΔE = -10.7 kcal/mol   barrier 58.9 kcal/mol

C=C(C(=O)[N:2]=[C:3]=O)[NH:1]N>>C=C1C(=O)[NH:2][C:3](=O)[N:1]1N
broken N1–H4; formed N1–C3, N2–H4
ΔE = -26.1 kcal/mol   barrier 65.0 kcal/mol

C=C(N[NH2:1])C(=O)[N:2]=[C:3]=O>>C=C1N[NH:1][C:3](=O)[NH:2]C1=O
broken N1–H4; formed N1–C3, N2–H4
ΔE = -18.4 kcal/mol   barrier 65.4 kcal/mol

C/N=C/SC(=[O:1])[O:2][CH:3](C)[CH3:4]>>C/N=C/SC([OH:1])=[O:2].C[CH:3]=[CH2:4]
broken O2–C3, C4–H5; formed O1–H5
ΔE = 22.5 kcal/mol   barrier 49.6 kcal/mol

CC(C)OC(=O)S/[CH:2]=N/[CH3:1]>>CC(C)OC(=O)S[CH2:2]N=[CH2:1]
broken C1–H3; formed C2–H3
ΔE = 3.6 kcal/mol   barrier 69.8 kcal/mol

C[C@@H]1C[O:4][C@@:3]1(O)[O:2][BH2:1]>>CC(C[O:4][BH2:1])[C:3](O)=[O:2]
broken B1–O2, C3–O4; formed B1–O4
ΔE = -25.2 kcal/mol   barrier 13.8 kcal/mol

BO[C@@:1]1([OH:2])[C@H](C)C[O:3]1>>BO[C:1](C(C)C[OH:3])=[O:2]
broken C1–O3, O2–H4; formed O3–H4
ΔE = -17.8 kcal/mol   barrier 38.2 kcal/mol

BO[C@:1]1(O)[O:2][CH2:3][C@H:4]1C>>BO[C:1](O)=[O:2].C[CH:4]=[CH2:3]
broken C1–C4, O2–C3
ΔE = -5.8 kcal/mol   barrier 54.4 kcal/mol